Easiest computed reactions found for NC(=O)CO, by partner (gas phase, no zero-point energy; relative to separate molecules)

barrier and reaction energy in kJ/mol
hydrogen bromide → NC(O)(Br)CO   48 ± 2   +14 ± 2
ozone → NC(=O)C(O)OOO   74 ± 9   -221 ± 2
hydroxylamine → NOC(N)(O)CO   129 ± 2   -2 ± 2
N,N-dimethylvinylamine → CC(NC(=O)CO)N(C)C   137 ± 3   -76 ± 3
methyl vinyl ether → COC(C)OC(=N)CO   146 ± 3   -27 ± 3
ethanol → CCOC(N)(O)CO   154 ± 2   +3 ± 2
1-methoxybutadiene → CO[C@@H]1C=CC[C@@](N)(CO)O1   162 ± 3   -61 ± 3
ammonia → NC(N)(O)CO   172 ± 2   +21 ± 2
imidazole → N[C@@](O)(CO)[C@@H]1C=NC=N1   178 ± 3   +65 ± 3
phosphine → NC(O)(P)CO   184 ± 2   +20 ± 2